Reactions found by calculation (electronic energies, gas phase; reactants and products apart)

reactant: C[C:1]1(CO)[NH:2]CC[S:3]1
product: C/[C:1](CO)=[N:2]/CC[SH:3]
bonds: broken C1–S3, N2–H4; formed S3–H4
barrier: 211 ± 2 kJ/mol
reaction energy: +82 ± 2 kJ/mol

reactant: C[C:1]1([CH2:2]O)[NH:3]CC[S:4]1
product: C/[C:1](=[CH:2]/O)[NH:3]CC[SH:4]
bonds: broken C1–S4, C2–H5, N3–H6; formed N3–H5, S4–H6
barrier: 326 ± 2 kJ/mol
reaction energy: +77 ± 2 kJ/mol

reactant: C[C:1]1([CH2:2]O)SCC[NH:3]1
product: C/[C:1](SCC[NH2:3])=[CH:2]\O
bonds: broken C1–N3, C2–H4; formed N3–H4
barrier: 331 ± 2 kJ/mol
reaction energy: +72 ± 2 kJ/mol

reactant: C[C:1]1([CH2:2][OH:3])NCCS1
product: C[CH:1]1NCCS1.[CH2:2]=[O:3]
bonds: broken C1–C2, O3–H4; formed C1–H4
barrier: 414 ± 2 kJ/mol
reaction energy: +103 ± 2 kJ/mol

reactant: CC1(CO)S[CH2:3][CH2:2][NH:1]1
product: CC(CO)(S[CH3:3])[N:1]=[CH2:2]
bonds: broken N1–H4, C2–C3; formed C3–H4
barrier: 427 ± 2 kJ/mol
reaction energy: +81 ± 2 kJ/mol

reactant: CC/C(=N/C=[CH2:1])[C:2]1=N[CH2:3]1
product: CCC1=[C:2]=N[CH2:3][CH2:1]C=N1
bonds: broken C2–C3; formed C1–C3
barrier: 161 ± 3 kJ/mol
reaction energy: -29 ± 3 kJ/mol

reactant: C=[CH:1]/N=C(/CC)C1=[N:2][CH2:3]1
product: C=[C:1]1N=C(CC)C(=[NH:2])[CH2:3]1
bonds: broken C1–H4, N2–C3, C3–H5; formed C1–C3, N2–H5, C3–H4
barrier: 262 ± 3 kJ/mol
reaction energy: -206 ± 3 kJ/mol

reactant: C(/N=[C:2](/C[CH3:3])C1=NC1)=[CH2:1]
product: C(=N\[C:2]1(C2=NC2)C[CH2:3]1)/[CH3:1]
bonds: broken C3–H4; formed C1–H4, C2–C3
barrier: 381 ± 3 kJ/mol
reaction energy: +18 ± 3 kJ/mol

reactant: FC1=N[CH2:1][CH2:2][NH:3][S:4]1
product: FC(N=[CH2:1])=[S:4].[CH2:2]=[NH:3]
bonds: broken C1–C2, N3–S4
barrier: 206 ± 2 kJ/mol
reaction energy: +134 ± 2 kJ/mol

reactant: FC1=[N:1]C[CH2:2][NH:3][S:4]1
product: FC([NH:1]C[CH:2]=[NH:3])=[S:4]
bonds: broken C2–H5, N3–S4; formed N1–H5
barrier: 320 ± 2 kJ/mol
reaction energy: -41 ± 2 kJ/mol

reactant: FC1=N[CH2:1][CH2:2][NH:3]S1
product: F/C(=N/[CH:1]=[CH2:2])S[NH2:3]
bonds: broken C1–H4, C2–N3; formed N3–H4
barrier: 333 ± 2 kJ/mol
reaction energy: +62 ± 2 kJ/mol

reactant: F[C:1]1=N[CH2:2][CH2:3][NH:4]S1
product: F[CH:1](N=[CH2:2])S[N:4]=[CH2:3]
bonds: broken C2–C3, N4–H5; formed C1–H5
barrier: 341 ± 2 kJ/mol
reaction energy: +102 ± 2 kJ/mol

reactant: FC1=N[CH2:1][CH2:2][NH:3]S1
product: F/C(=N/[CH3:1])S[N:3]=[CH2:2]
bonds: broken C1–C2, N3–H4; formed C1–H4
barrier: 436 ± 2 kJ/mol
reaction energy: +86 ± 2 kJ/mol

reactant: CN1N[C:3](=[CH2:2])S1.FP1NNC1[OH:1]
product: CN1N[C@:3]([O:1][C@H]2NNP2F)([CH3:2])S1
bonds: broken O1–H4; formed O1–C3, H4–C2
barrier: 119 ± 4 kJ/mol
reaction energy: -81 ± 4 kJ/mol

reactant: C[C@H:1]1[O:2][C@H:3](N)[S:4]1
product: C[CH:1]=[S:4].N[CH:3]=[O:2]
bonds: broken C1–O2, C3–S4
barrier: 79 ± 2 kJ/mol
reaction energy: -15 ± 2 kJ/mol

reactant: C[C@H:1]1[O:2][C@H:3](N)[S:4]1
product: C[CH:1]=[O:2].N[CH:3]=[S:4]
bonds: broken C1–S4, O2–C3
barrier: 119 ± 2 kJ/mol
reaction energy: -8 ± 2 kJ/mol

reactant: S=N[N:1]1C2=C(CC2)[O:2]1
product: S=N/[N:1]=C1\CCC1=[O:2]
bonds: broken N1–O2
barrier: 19 ± 3 kJ/mol
reaction energy: -413 ± 2 kJ/mol